Computed reactions, easiest found (electronic energies, gas phase; products apart; from a machine-learned potential)

Reactions of N#CCCC(=C=O)CO
→ C=C=NC(=O)C(=C)CO: activation energy 2.30 ± 0.03 eV; reaction energy 0.80 ± 0.03 eV  ([3,3] sigmatropic shift)
→ N#C[C@@H]1C[C@]1(C=O)CO: activation energy 2.73 ± 0.09 eV; reaction energy 0.15 ± 0.03 eV
→ C=O.N#CCCC=C=O: activation energy 2.78 ± 0.03 eV; reaction energy 0.89 ± 0.03 eV  (loss of formaldehyde)
→ N#CCCC1COC1=O: activation energy 2.85 ± 0.03 eV; reaction energy -0.69 ± 0.03 eV
→ N#CCCC1=C(O)OC1: activation energy 3.14 ± 0.03 eV; reaction energy 0.64 ± 0.03 eV
→ N=C1CC/C(=C\O)C1=O: activation energy 3.64 ± 0.03 eV; reaction energy -0.47 ± 0.03 eV
→ N=C1CC/C(=C/O)C1=O: activation energy 3.71 ± 0.03 eV; reaction energy -0.55 ± 0.03 eV

---

Reactions of COCC(=C=O)CF
→ C=C(CF)C(=O)OC: activation energy 1.80 ± 0.03 eV; reaction energy -1.12 ± 0.02 eV  ([1,3] shift of a group)
→ C=C(COC)C(=O)F: activation energy 1.96 ± 0.02 eV; reaction energy -0.83 ± 0.02 eV  ([1,3] shift of a group)
→ C=C(C=O)CF.C=O: activation energy 2.32 ± 0.02 eV; reaction energy 0.33 ± 0.02 eV  (loss of formaldehyde)
→ OC1=C(CF)COC1: activation energy 3.32 ± 0.02 eV; reaction energy -0.51 ± 0.02 eV
→ COC[C@@H]1C(=O)[C@@H]1F: activation energy 3.49 ± 0.02 eV; reaction energy 1.21 ± 0.02 eV

---

Reactions of C=CCCC=C=O
→ O=C1[C@@H]2CC[C@H]1C2: activation energy 1.35 ± 0.01 eV; reaction energy -0.43 ± 0.01 eV
→ C=CCC(=O)C=C: activation energy 1.50 ± 0.01 eV; reaction energy -0.20 ± 0.01 eV  ([3,3] sigmatropic shift)
→ O=C1C=CCCC1: activation energy 2.29 ± 0.09 eV; reaction energy -1.30 ± 0.01 eV
→ C=C[C@@H]1C[C@@H]1C=O: activation energy 2.38 ± 0.09 eV; reaction energy 0.13 ± 0.01 eV
→ C=C=C=O.C=CC: activation energy 2.54 ± 0.01 eV; reaction energy 1.70 ± 0.01 eV  (loss of propene)
→ C=C1CCC=C1O: activation energy 2.99 ± 0.01 eV; reaction energy -0.70 ± 0.01 eV